Calculated reactions (gas phase, no zero-point energy; closed-shell steps only; from a machine-learned potential, ±2 kJ/mol)

Start: C=CN(C)C(=O)SC

| product | barrier (kJ/mol) |
|---|---|
| C/N=C/CC(=O)SC | 265 |
| C=CO/C(=N/C)SC | 290 |
| CSC(=O)N=C(C)C | 372 |
| C=CN(C)C=O.C=S | 447 |